Computed reactions, easiest found (electronic energies, gas phase; products apart; from a machine-learned potential, ±0.3 kcal/mol)

product, barrier, reaction energy (kcal/mol)

C=COCC(O)CC
CC[C@@H]1CO[C@@H](C)O1	53.3	-14.5
C=C(O)CC.CC=O	53.9	2.3
C=COC/C=C/C.O	76.2	14.5
CC[C@@]1(O)CO[C@@H]1C	94.4	0.5
C=COCC=O.CC	95.9	17.6
C[C@@H]1[C@H](C)OC[C@@H]1O	98.0	-14.0